Calculated reactions (gas phase, electronic energies; relative to separate molecules)

Reactions of C=[N+](C)[O-].COCCN
1. COCCNCN(C)O; barrier 111 ± 3 kJ/mol
2. C=NO.CNCCOC; barrier 281 ± 3 kJ/mol

Reactions of C=[N+](C)[O-].COC
1. COCCN(C)O; barrier 191 ± 2 kJ/mol
2. C=N[O-].C[O+](C)C; barrier 342 ± 2 kJ/mol
3. CO.[CH]N(C)OC; barrier 354 ± 2 kJ/mol

Reactions of C=[N+](C)[O-].COCS(C)=O
1. CO[CH-][S+](C)OCN(C)O; barrier 127 ± 3 kJ/mol

Reactions of C=[N+](C)[O-].COCC1CC1
1. CN(O)CCOCC1CC1; barrier 193 ± 3 kJ/mol
2. C=C1CC1.CO.[CH]N(C)O; barrier 327 ± 3 kJ/mol
3. C=N[O-].C[O+](C)CC1CC1; barrier 342 ± 3 kJ/mol
4. C=[N+]([CH2-])OC.OCC1CC1; barrier 369 ± 3 kJ/mol

Reactions of C=[N+](C)[O-].COCc1ccccc1
1. COC[C@@]12C=CC=C[C@@H]1CN(C)O2; barrier 105 ± 4 kJ/mol
2. COC[C@@]12C=CC=C[C@@H]1ON(C)C2; barrier 109 ± 4 kJ/mol
3. COC(CN(C)O)c1ccccc1; barrier 176 ± 4 kJ/mol
4. CN(O)CCOCc1ccccc1; barrier 194 ± 4 kJ/mol
5. C=C1C=CC=CC1O[N+](=C)[CH2-].CO; barrier 336 ± 4 kJ/mol

Reactions of C=[N+](C)[O-].COCC1CCC1
1. COC(CN(C)O)C1CCC1; barrier 200 ± 3 kJ/mol

Reactions of C=[N+](C)[O-].COCc1ccc(C)cc1
1. COCC1=C[C@@H]2ON(C)C[C@]2(C)C=C1; barrier 116 ± 4 kJ/mol
2. Cc1ccc(COCCN(C)O)cc1; barrier 200 ± 4 kJ/mol

Reactions of C=[N+](C)[O-].COCC(=O)OC
1. C=[N+]([O-])CC(O)(COC)OC; barrier 139 ± 3 kJ/mol
2. COC(=O)COCCN(C)O; barrier 192 ± 3 kJ/mol
3. C=NC.COC(=O)C[O+](C)[O-]; barrier 301 ± 3 kJ/mol
4. C=N[O-].COC(=O)C[O+](C)C; barrier 339 ± 3 kJ/mol